Loss of hydrogen bromide, calculated (gas phase, no zero-point energy; reactants and products apart; closed-shell steps only; ±3 kJ/mol)

(barrier, reaction energy; kJ/mol)
C=C(C(C)C)C(C)(O)Br → Br.C=C(C(C)=O)C(C)C: 99, +26
N/C(=C1\CS1)C(O)([SiH3])Br → Br.N/C(C(=O)[SiH3])=C1\CS1: 104, +41
C#CCCP.C[BH-](Br)C(=[NH2+])F → Br.C=C=CCP.CBC(=N)F: 167, +149
CNC(C)C(C)(C)Br → Br.CNC(C)=C(C)C: 199, +84
F[C@@H](Cl)[C@H](Br)[C@H]1CC=C1S → Br.F/C(Cl)=C\C1CC=C1S: 271, +89
F[C@@H](Cl)[C@H](Br)[C@H]1CC=C1S → Br.FC(Cl)/C=C1/CC=C1S: 272, +79